Reactions found by calculation (gas phase, electronic energies; products apart; from a machine-learned potential, ±0.6 kcal/mol)

reactant: C[SiH2][CH:2](/C(C)=[N:1]/C)[O:3][CH3:4]
product: C[SiH2]/[CH:2]=C(/C)[NH:1]C.[O:3]=[CH2:4]
bonds: broken C2–O3, C4–H5; formed N1–H5
reaction energy: 8 kcal/mol
barrier: 51 kcal/mol

reactant: C/N=C(\C)[CH:1]([O:2]C)[SiH2:3][CH3:4]
product: C/N=C(\C)[CH:1]([SiH2:3][O:2]C)[CH3:4]
bonds: broken C1–O2, Si3–C4; formed C1–C4, O2–Si3
reaction energy: -31 kcal/mol
barrier: 65 kcal/mol

reactant: C/N=[C:1](\[CH3:2])[CH:3](OC)[SiH2]C
product: CN=[C:1]=[C:3](OC)[SiH2]C.[CH4:2]
bonds: broken C1–C2, C3–H4; formed C2–H4
reaction energy: 27 kcal/mol
barrier: 101 kcal/mol